Calculated relative energies of isomers, kcal/mol (gas phase, electronic energies; best shapes found; machine-learned potential, ±0.6 kcal/mol)

| isomer | energy |
|---|---|
| O=C(Cl)CC/C=N\Br | 0.0 |
| O=C(Br)CC/C=N\Cl | 4.7 |
| ClCC1(Br)CC=NO1 | 14.7 |
| ClC1(Br)CCC=NO1 | 21.6 |
| O=N/C=C\CC(Cl)Br | 45.1 |
| O=NCC/C=C(\Cl)Br | 49.5 |

| isomer | energy |
|---|---|
| COCC(=O)CCSN=O | 0.0 |
| COCC(=O)C(C)SN=O | 0.4 |
| COC/C(O)=C(\C)SN=O | 7.9 |